[1,5] hydrogen shift, calculated reaction energy (gas phase, no zero-point energy; closed-shell steps only; ±3 kJ/mol)

(reaction energy; kJ/mol)
C=C(F)C#CNOC>>CON=C=C=C(C)F  -32
CCc1cncs1>>C/C=C1/C=NCS1  +60
Cc1occc1N(C)C>>C=C1OCC=C1N(C)C  +46
CN1CSC(=C=O)C1>>C=[N+]1CS/C(=C\[O-])C1  +154
C=C(O)/C(=C(/C)NC)C(O)S>>C/N=C(C)/C(=C(\C)O)C(O)S  -23
C/N=C(C)\C(C)=C\[SiH3]>>C=N/C(C)=C(/C)C[SiH3]  +6
CC/N=C(\C#CP)C(C)O>>C/C=N/C(=C=CP)C(C)O  +19
CC1=NC(=S)N(C)C(C)C1>>C=[N+]1C([S-])=N[C@H](C)C[C@@H]1C  +135
C=C(C#CN)C(C)SC>>CSC(C)C(C)=C=C=N  -1
Sc1cncs1>>S=C1C=NCS1  +25
C/N=C1\CCCN=C1Cl>>CNC1=C(Cl)N=CCC1  +6
CCN1CC(=S)/C(=C\Cl)C1>>C/C=[N+]1/CC([S-])=C(CCl)C1  +53
C=C=C(S)/N=c1\[nH]o[nH]os1>>C#C/C(S)=N\C1NONOS1  -3
N[SiH2]C#C/C=C\O>>N[SiH2]C=C=CC=O  0
C/C=N/C(C)=C=C(C)C>>C=C/N=C(/C)C=C(C)C  -52